Lowest calculated barriers found (gas phase, no zero-point energy; relative to separate molecules; products in contact)

Reactant: ClC1=C2CC2=NOC1
Product: C=C(Cl)C1=C(N=O)C1
Barrier: 19.8 ± 0.6 kcal/mol
Reaction energy: 5.0 ± 2.1 kcal/mol

Reactant: ClC1=C2CC2=NOC1
Product: ClC1=CONC2=C1C2
Barrier: 46.6 ± 0.6 kcal/mol
Reaction energy: 6.8 ± 0.6 kcal/mol


Reactant: CC(N)(F)OCl.NCC(F)[SiH3]
Product: C[C@](N)(F)O[SiH2][C@@H](F)C[NH3+].[Cl-]
Barrier: 35.9 ± 0.8 kcal/mol
Reaction energy: -95.4 ± 0.8 kcal/mol